Calculated reactions, lowest barriers found (electronic energies, gas phase; closed-shell steps only)

Reactions of ClC#CC(Br)=C1CC1

| product | barrier (kJ/mol) | reaction energy (kJ/mol) |
|---|---|---|
| ClC(Br)=C=C=C1CC1 | 233 ± 2 | 18 ± 2 |
| C=C1CC(Cl)=C=C1Br | 236 ± 2 | -1 ± 9 |
| ClC=C=C(Br)C1=CC1 | 239 ± 2 | 39 ± 2 |
| ClC#CC#CCCBr | 275 ± 9 | -41 ± 2 |
| C=C/C=C(/Br)C#CCl | 322 ± 9 | -84 ± 2 |

* * *

Reactions of C#CC1(C)SCC=C1[SiH3]

| product | barrier (kJ/mol) | reaction energy (kJ/mol) |
|---|---|---|
| C=C1[C@]2(C)SC=C[C@]12[SiH3] | 201 ± 3 | -1 ± 3 |
| C#CC(=C)/C([SiH3])=C\CS | 244 ± 9 | 74 ± 3 |
| C[C@@]12SC[C@H]3C=C1[C@]32[SiH3] | 294 ± 9 | 187 ± 3 |

* * *

Reactions of C=C1C=CC12CC=NC2

| product | barrier (kJ/mol) | reaction energy (kJ/mol) |
|---|---|---|
| C=C=C/C=C1/CC=NC1 | 168 ± 3 | 5 ± 3 |
| C=C=C/C=C1\CC=NC1 | 172 ± 3 | 5 ± 3 |
| C=C/C=C\C1=CN=CC1 | 312 ± 3 | -69 ± 3 |